Calculated reaction path (electronic energies, gas phase; ±0.5 kcal/mol)

N/C([O-])=C\C=O → N=C([O-])/C=C\O ([1,5] hydrogen shift)

10
reactant, positions in Å
C -0.66 0.61 0.29
C -1.14 -0.62 0.74
O -0.61 -1.76 0.64
C 0.58 0.80 -0.42
N 1.30 -0.35 -0.62
O 1.01 1.89 -0.83
H -1.26 1.49 0.46
H -2.12 -0.55 1.26
H 0.91 -1.22 -0.27
H 2.18 -0.27 -1.11

10
transition state, 28 kcal/mol above the reactant
C 0.07 0.80 -0.32
C 1.20 0.23 -0.74
O 1.50 -1.10 -0.57
C -1.03 -0.01 0.35
N -0.98 -0.01 1.66
O -1.83 -0.61 -0.43
H -0.08 1.85 -0.50
H 1.99 0.76 -1.25
H 0.74 -1.49 -0.12
H -1.77 -0.58 1.97

10
product, 12 kcal/mol relative to the reactant
C 0.32 0.73 -0.01
C 1.12 0.18 -0.95
O 1.02 -1.10 -1.35
C -0.75 -0.07 0.64
N -1.49 0.53 1.53
O -0.84 -1.31 0.25
H 0.45 1.76 0.28
H 1.91 0.74 -1.43
H 0.22 -1.42 -0.76
H -2.15 -0.17 1.86

Bond lengths, start to saddle to product (Å; atoms in order): N5-H9 1.02, 2.88, 3.46; O3-H9 1.85, 0.97, 1.05